Loss of methane, calculated barrier and reaction energy (gas phase, electronic energies; products apart; closed-shell steps only; machine-learned potential)

barrier, reaction energy in eV
- CC(C)SC(C)(O)O → C.CC(C)SC(=O)O: 3.55 ± 0.02, -0.38 ± 0.02
- C[C@H](N)[C@]1(C)CN1 → C.CC(N)C1=NC1: 4.52 ± 0.02, 1.17 ± 0.02
- CO[SiH2]C(C)OC → C.COC(C)[SiH]=O: 3.88 ± 0.02, 0.74 ± 0.02
- CC(C)C[Si](C)(C)Cl → C.CC(C)/C=[Si](/C)Cl: 4.22 ± 0.02, 2.34 ± 0.02
- CS[C@]1(C)CPO[C@]1(C)N → C.CSC1(C)C[P-]OC1=[NH2+]: 3.17 ± 0.03, 1.89 ± 0.03
- CC(=S)C1=C(C)CO[SiH2]1 → C.C=C1CO[SiH2]C1=C=S: 3.59 ± 0.03, 1.10 ± 0.03
- C=COC(C)(N)COCC → C.C=COC(=N)COCC: 4.02 ± 0.09, 0.43 ± 0.03
- CC(S)Cc1ccc(Cl)o1 → C.S=CCc1ccc(Cl)o1: 4.03 ± 0.09, 0.95 ± 0.03
- C/C(O)=C1/COCC1=N → C.N=C1COCC1=C=O: 3.78 ± 0.03, 0.78 ± 0.03
- CC[C@H]1C(=O)OC[C@@]1(C)Br → C.CCC1=C(Br)COC1=O: 4.70 ± 0.03, 0.72 ± 0.03